Calculated reaction energies (electronic energies, gas phase; products apart; machine-learned potential, ±0.02 eV)

**N=C(N)N(N)C#CO**

| product | reaction energy (eV) | kind |
|---|---|---|
| N=C1NC(O)[C]N1N | -0.63 |  |
| N=C(N)N([NH3+])C#C[O-] | 0.41 | [1,5] hydrogen shift |
| N.N=C(N)N=C=C=O | -0.61 | loss of ammonia |
| N=C(N)[N+](N)=C=C[O-] | -0.21 | [1,2] hydrogen shift |

---

**BrC1CC=CNO1**

| product | reaction energy (eV) | kind |
|---|---|---|
| C=CC=N.O=CBr | -0.57 | retro-[4+2] cycloaddition |
| Br.C1=CNOC=C1 | 0.98 | loss of hydrogen bromide |

---

**C/C=N/C(C)(N)CO**

| product | reaction energy (eV) | kind |
|---|---|---|
| C=O.CC/N=C(\C)N | 0.70 | loss of formaldehyde |
| CC(=N)CO.CC=N | 0.70 |  |
| C=C(CO)/N=C/C.N | 0.85 | loss of ammonia |
| C=C(N)CO.CC=N | 0.95 |  |
| C/C=N/C(C)=C/O.N | 0.67 | loss of ammonia |
| C/C=N/C(C)N.C=O | 0.98 | loss of formaldehyde |